[R]CC(C#N)N=O ([1,3] hydrogen shift): computed barriers against R (electronic energies, gas phase; closed-shell steps only; lowest routes found; machine-learned potential, ±0.6 kcal/mol)

R = difluoromethyl: N#CC(CC(F)F)N=O → N#C/C(CC(F)F)=N/O

barrier, kcal/mol
CN(C)CC(C#N)N=O → CN(C)C/C(C#N)=N\O: 58.4
N#CC(CS)N=O → N#C/C(CS)=N/O: 61.7
N#CCCC(C#N)N=O → N#CCC/C(C#N)=N\O: 62.3
CC(C#N)N=O → C/C(C#N)=N\O: 62.5
N#CC(CC(F)(F)F)N=O → N#C/C(CC(F)(F)F)=N/O: 62.6
N#CC(CC(F)F)N=O → N#C/C(CC(F)F)=N/O: 62.6
N#CC(CC(N)=O)N=O → N#C/C(CC(N)=O)=N/O: 64.6